Easiest reactions found, calculated (gas phase, electronic energies; relative to the pair in contact; products in contact; machine-learned potential, ±0.4 kcal/mol)

C=CCOC(C)=O.C=C[O-]

| product | barrier (kcal/mol) | reaction energy (kcal/mol) |
|---|---|---|
| C=CCOC(=C)[O-].C=CO | 10.2 | 6.7 |
| CC=O.[CH2-]/C=C/OC(C)=O | 24.9 | 17.1 |
| C=CCOC=C.CC(=O)[O-] | 54.1 | -9.1 |